Computed reactions, easiest found (gas phase, no zero-point energy; reactants and products apart; closed-shell steps only)

reactant: C/N=C(/F)C#CSN
product: C=NC(F)=C=CSN
barrier: 41.4 ± 0.6 kcal/mol
reaction energy: +5.5 ± 0.6 kcal/mol

reactant: C/N=C(/F)C#CSN
product: C#C/C(F)=N\C.N=S
barrier: 89.8 ± 2.1 kcal/mol
reaction energy: +42.7 ± 2.1 kcal/mol

reactant: C/N=C(/F)C#CSN
product: NSC1=C=C(F)NC1
barrier: 94.1 ± 0.7 kcal/mol
reaction energy: +8.2 ± 0.6 kcal/mol


reactant: C=C1C[C@H]([SiH2][SiH3])[C@@](O)(F)[C@@H]1C
product: C=C1CC=C(F)C1C.O[SiH2][SiH3]
barrier: 42.8 ± 0.8 kcal/mol
reaction energy: +4.4 ± 0.8 kcal/mol

reactant: C=C1C[C@H]([SiH2][SiH3])[C@@](O)(F)[C@@H]1C
product: C/C=C(\C)CC([SiH2][SiH3])C(=O)F
barrier: 50.1 ± 0.8 kcal/mol
reaction energy: -2.5 ± 0.8 kcal/mol

reactant: C=C1C[C@H]([SiH2][SiH3])[C@@](O)(F)[C@@H]1C
product: C=C1C[C@H]([SiH3])[C@](F)(O[SiH3])[C@@H]1C
barrier: 60.8 ± 0.8 kcal/mol
reaction energy: -18.5 ± 0.8 kcal/mol

reactant: C=C1C[C@H]([SiH2][SiH3])[C@@](O)(F)[C@@H]1C
product: C=C(CC[SiH2][SiH3])C(C)C(=O)F
barrier: 78.5 ± 0.8 kcal/mol
reaction energy: +1.3 ± 0.8 kcal/mol


reactant: C=C(F)C(C)Cl
product: C=CC(=C)F.Cl
barrier: 55.8 ± 0.4 kcal/mol
reaction energy: +15.8 ± 0.4 kcal/mol

reactant: C=C(F)C(C)Cl
product: C[C@H]1C[C@]1(F)Cl
barrier: 62.1 ± 2.1 kcal/mol
reaction energy: +11.1 ± 0.4 kcal/mol

reactant: C=C(F)C(C)Cl
product: CC1C=C1F.Cl
barrier: 75.1 ± 0.4 kcal/mol
reaction energy: +57.3 ± 0.4 kcal/mol

reactant: C=C(F)C(C)Cl
product: C#CC(C)Cl.F
barrier: 75.3 ± 0.4 kcal/mol
reaction energy: +28.5 ± 0.4 kcal/mol

reactant: C=C(F)C(C)Cl
product: C=C=C(C)Cl.F
barrier: 78.7 ± 0.4 kcal/mol
reaction energy: +26.2 ± 0.4 kcal/mol

reactant: C=C(F)C(C)Cl
product: C/C(F)=C(\C)Cl
barrier: 79.8 ± 0.4 kcal/mol
reaction energy: -1.3 ± 0.4 kcal/mol


reactant: N[C@H]1[C@@H]2CS[C@H]12.N[SiH]1CN1
product: N[C@H]1[C@H](CS)[C@@H]1N1C[Si@@H]1N
barrier: 57.1 ± 0.7 kcal/mol
reaction energy: -21.8 ± 0.7 kcal/mol